Computed reactant, transition state and product (electronic energies, gas phase; ±0.6 kcal/mol)

CC(=C=CF)N(C)C → C#CC(=C)N(C)C.F (loss of hydrogen fluoride)

Reactant (Å):
C 1.959 -0.150 -0.356
C 0.481 0.125 -0.407
C 0.018 1.141 -1.119
C -0.398 2.039 -1.960
F -0.531 3.348 -1.616
N -0.352 -0.745 0.292
C 0.111 -1.190 1.596
C -1.758 -0.394 0.281
H 2.155 -1.204 -0.551
H 2.374 0.101 0.620
H 2.465 0.452 -1.105
H -0.689 1.876 -2.989
H 0.090 -0.383 2.340
H -0.540 -1.991 1.940
H 1.122 -1.581 1.532
H -1.951 0.550 0.805
H -2.098 -0.287 -0.747
H -2.322 -1.190 0.760

Transition state (Å), 45.0 kcal/mol above it:
C 1.691 -0.029 -0.489
C 0.250 -0.198 -0.521
C -0.369 0.226 -1.729
C -0.199 1.222 -2.431
F 1.418 2.391 -1.436
N -0.489 -0.510 0.522
C 0.100 -0.814 1.819
C -1.939 -0.384 0.501
H 2.158 -0.487 -1.356
H 2.187 -0.292 0.436
H 1.722 1.135 -0.778
H -0.216 1.998 -3.159
H 0.339 0.104 2.355
H -0.624 -1.385 2.394
H 1.001 -1.405 1.693
H -2.241 0.482 1.091
H -2.273 -0.254 -0.522
H -2.380 -1.281 0.930

Product (Å), at 4.3 kcal/mol:
C 1.804 -0.201 -0.535
C 0.453 -0.247 -0.667
C -0.121 0.077 -1.946
C -0.578 0.359 -3.025
F 0.952 2.380 0.805
N -0.431 -0.612 0.328
C 0.141 -0.887 1.628
C -1.724 0.053 0.381
H 2.406 -0.011 -1.408
H 2.299 -0.441 0.391
H 1.250 1.689 0.255
H -0.979 0.610 -3.976
H 0.584 0.007 2.080
H -0.648 -1.252 2.280
H 0.904 -1.658 1.542
H -1.647 1.043 0.842
H -2.125 0.162 -0.622
H -2.406 -0.560 0.967

Bond lengths, start to saddle to product (Å; atoms in order): C1-H11 1.09, 1.20, 2.12; C4-F5 1.36, 2.23, 4.59; F5-H11 4.20, 1.45, 0.93